Calculated reactions, lowest barriers found (electronic energies, gas phase; products apart; closed-shell steps only; from a machine-learned potential)

# C=C[C@](C)(C[C@@H](P)CC)PC

| product | barrier (kcal/mol) | reaction energy (kcal/mol) |
|---|---|---|
| C/C=C(/C)PC.C=C(P)CC | 52.9 ± 0.8 | 16.9 ± 0.8 |
| CC[C@H](P)[C@H]1CC[C@@]1(C)PC | 78.9 ± 2.1 | -1.7 ± 0.8 |
| C=CC(C)(C)PC.CCC=P | 87.7 ± 2.1 | 17.9 ± 0.8 |

# C/C(=C/N)CN

| product | barrier (kcal/mol) | reaction energy (kcal/mol) |
|---|---|---|
| C=C(C)C=N.N | 38.6 ± 0.4 | 9.4 ± 0.4 |
| CC(C=N)CN | 71.2 ± 0.4 | 0.6 ± 0.4 |

# C[C@H]1OCCO[C@]1(Cl)Br

| product | barrier (kcal/mol) | reaction energy (kcal/mol) |
|---|---|---|
| Br.CC1=C(Cl)OCCO1 | 37.1 ± 0.6 | 17.1 ± 0.7 |
| CC(Br)C1(Cl)OCCO1 | 59.5 ± 0.7 | -7.2 ± 0.6 |
| C=CC(Cl)(Br)OCCO | 77.1 ± 0.7 | 15.9 ± 0.7 |
| C=CO[C@H](C)[C@@](O)(Cl)Br | 79.7 ± 0.6 | 9.4 ± 0.6 |
| C=CO[C@](Cl)(Br)[C@@H](C)O | 85.0 ± 0.6 | 14.2 ± 0.6 |
| C[C@H]1O[C@H](C)[C@@](Cl)(Br)O1 | 103.4 ± 0.6 | -6.4 ± 0.6 |

# COC1N(C)CCP1CF

| product | barrier (kcal/mol) | reaction energy (kcal/mol) |
|---|---|---|
| CN(C)CCP(C=O)CF | 67.8 ± 0.7 | 4.1 ± 0.7 |

# C#C/C(C(=C)C)=C(/C)N

| product | barrier (kcal/mol) | reaction energy (kcal/mol) |
|---|---|---|
| C=C=C(C(=C)C)C(C)=N | 43.5 ± 0.6 | 0.8 ± 0.6 |
| CC(=N)C1=C(C)CC=C1 | 53.8 ± 0.6 | -31.8 ± 0.6 |
| C=C=C(C(=C)C)C(=C)N | 69.3 ± 0.7 | 4.5 ± 0.6 |

# CC1=C(N)CCC(C)C1(C)C

| product | barrier (kcal/mol) | reaction energy (kcal/mol) |
|---|---|---|
| C[C@H]1C(=N)CC[C@@H](C)C1(C)C | 76.5 ± 0.8 | -1.7 ± 0.8 |
| C/C=C\C/C(N)=C(/C)C(C)C | 92.7 ± 2.2 | 22.4 ± 0.8 |
| C[C@H]1C(C)(C)[C@H]2CC[C@]1(N)C2 | 94.9 ± 2.2 | -2.5 ± 0.8 |